Calculated reaction energies (gas phase, electronic energies; reactants and products apart; closed-shell steps only; ±0.6 kcal/mol)

{
  "reactant": "CCCC(C)(Cl)OC",
  "reactions_kcal_mol": [
    {
      "product": "C=C(CCC)OC.Cl",
      "reaction_energy": 18.9,
      "type": "loss of hydrogen chloride"
    },
    {
      "product": "CCCC(C)=O.CCl",
      "reaction_energy": 4.0,
      "type": "loss of chloromethane"
    },
    {
      "product": "CC/C=C(\\C)Cl.CO",
      "reaction_energy": 21.7,
      "type": "loss of methanol"
    },
    {
      "product": "C=O.CCCC(C)Cl",
      "reaction_energy": 14.4,
      "type": "loss of formaldehyde"
    }
  ]
}

* * *

{
  "reactant": "C/C(Cl)=C(/N)CO",
  "reactions_kcal_mol": [
    {
      "product": "C[C@@H](Cl)[C@@]1(N)CO1",
      "reaction_energy": 10.1
    },
    {
      "product": "C=C=C(N)CO.Cl",
      "reaction_energy": 34.9,
      "type": "loss of hydrogen chloride"
    },
    {
      "product": "CC(Cl)C(=N)CO",
      "reaction_energy": -2.0,
      "type": "[1,3] hydrogen shift"
    },
    {
      "product": "C=C(N)C(=C)Cl.O",
      "reaction_energy": 13.6,
      "type": "loss of water"
    },
    {
      "product": "CC(=C=N)CO.Cl",
      "reaction_energy": 26.2,
      "type": "loss of hydrogen chloride"
    },
    {
      "product": "C/C(Cl)=C/N.C=O",
      "reaction_energy": 20.4,
      "type": "loss of formaldehyde"
    }
  ]
}

* * *

{
  "reactant": "C/C(Cl)=C1/[C@@H](CCl)C[C@H]1N",
  "reactions_kcal_mol": [
    {
      "product": "C=C1CC(N)/C1=C(\\C)Cl.Cl",
      "reaction_energy": 17.4,
      "type": "loss of hydrogen chloride"
    },
    {
      "product": "C=C=C1[C@@H](CCl)C[C@H]1N.Cl",
      "reaction_energy": 33.8,
      "type": "loss of hydrogen chloride"
    },
    {
      "product": "C/C(Cl)=C\\C(N)C/C=C/Cl",
      "reaction_energy": 1.7
    },
    {
      "product": "C/C(Cl)=C(\\C=N)C(C)CCl",
      "reaction_energy": -6.0
    }
  ]
}

* * *

{
  "reactant": "C/N=C/C(=O)Br.C=C1[C@@H]2N[C@]12O",
  "reactions_kcal_mol": [
    {
      "product": "Br.C=C1[C@@H]2N(C(=O)/C=N/C)[C@]12O",
      "reaction_energy": -7.4
    },
    {
      "product": "C=N[C@@H](C(=O)Br)[C@@]1(C)[C@@H]2N[C@@]21O",
      "reaction_energy": -28.4,
      "type": "addition"
    }
  ]
}

* * *

{
  "reactant": "Cc1cncp1Cl",
  "reactions_kcal_mol": [
    {
      "product": "CC1=PC(Cl)N=C1",
      "reaction_energy": 14.2,
      "type": "[1,5] shift of a group"
    },
    {
      "product": "C=C1C=NCP1Cl",
      "reaction_energy": -1.2,
      "type": "[1,5] hydrogen shift"
    },
    {
      "product": "CC1=CNC#P1Cl",
      "reaction_energy": 32.6,
      "type": "[1,2] hydrogen shift"
    },
    {
      "product": "CC1=C2N=CP12.Cl",
      "reaction_energy": 75.4,
      "type": "loss of hydrogen chloride"
    },
    {
      "product": "CC=C=N/C=P/Cl",
      "reaction_energy": 29.6
    }
  ]
}

* * *

{
  "reactant": "CN=C(F)F.N=C1CC=CP1",
  "reactions_kcal_mol": [
    {
      "product": "C=NC(F)(F)C1CPC(=N)C1",
      "reaction_energy": -26.0,
      "type": "addition"
    },
    {
      "product": "CNC(F)(F)C1C=CC(=N)P1",
      "reaction_energy": -29.1,
      "type": "addition"
    },
    {
      "product": "C=NC(F)(F)C1CCC(=N)P1",
      "reaction_energy": -24.2,
      "type": "addition"
    }
  ]
}